Isomers by computed energy, kcal/mol (electronic energies, gas phase; best shapes found)

CPCC(C)(C)C=O  0.0
CP1CC(C)(C)C1O  2.3 ± 0.6
CPC(C)(C)CC=O  2.4 ± 0.6

CC(=O)C(NS)C(=S)C#CBr  0.0
CC(O)(/C=C(/S)C#CBr)N=S  21.3 ± 2.1
C[C@@]1(O)[C@@H](C(=S)C#CBr)N1S  22.0 ± 0.8

CC1(O)CCC(=S)N1N  0.0
CCC(=S)N(N)C(C)=O  8.9 ± 0.6
C/C=C([S-])/[N+](N)=C(/C)O  36.7 ± 0.6
CCC(=S)N1NC1(C)O  36.7 ± 0.6

C=C(F)C1=NC(=O)CCO1  0.0
C=C/C(O)=N\C(=O)C(=C)F  6.4 ± 0.7
C=C(F)C1=NC(O)=CCO1  12.1 ± 0.7
C=C(F)C1=[NH+]C([O-])=CCO1  27.8 ± 0.7
C=C(F)[C@@]12N=C(O)[C@@H]1CO2  41.0 ± 0.7
OC1=NC2=C(F)CC1CO2  57.7 ± 0.7